Loss of acetone, calculated barrier (electronic energies, gas phase; closed-shell steps only; from a machine-learned potential, ±0.6 kcal/mol)

barrier in kcal/mol
C[BH2-][NH+](C(C)=O)C(C)C>>BNC(C)C.CC(C)=O  45
CC(C)(O)CSO>>CC(C)=O.[CH2-][SH+]O  69
CC(C)(O)C#CC(N)(N)Cl>>C#CC(N)(N)Cl.CC(C)=O  77
CC(C)(O)CSO>>CC(C)=O.CSO  86
CC(C)(O)[C@@]1(N)C[C@H]1O>>CC(C)=O.N[C@@H]1C[C@H]1O  87